Retro-[4+2] cycloaddition, calculated (electronic energies, gas phase; products apart; closed-shell steps only)

reaction energy in kcal/mol
O=C1OC2=C(C2)N(F)S1>>O=C1C/C1=N\F.O=C=S  -36.3 ± 0.6
C=C1OC=CC(N)O1>>C=C=O.N/C=C/C=O  7.7 ± 0.6
CC1=C=CC(S)OC1>>C#CC(=C)C.O=CS  -6.8 ± 0.6
C[C@@H]1NOC(N)=N[C@H]1C=N>>CC=N.N=C/C=N/C(N)=O  -19.4 ± 0.7
CC(=O)C1=NC(C)=C=NC1C>>CC#C/N=C\C.CC(=O)C#N  6.8 ± 0.8
FC1(F)OC2=C=CC(C=N2)O1>>C#N.FC1(F)OC#CC=CO1  10.1 ± 0.8
ClNC1=CCCCO1>>C=C.C=CC(=O)NCl  19.7 ± 0.6
C=C1SCOC=C1O>>C=C=C(O)C=O.C=S  39.6 ± 0.6
C1=CCCC2CC=12>>C#CC1=CC1.C=C  30.6 ± 0.3
C=C1CO[C@@H]2C(=C1C)[C@H]2C>>C=C=C(C)C1=CC1C.C=O  44.9 ± 0.4